Isomers, calculated energies in kJ/mol (gas phase, no zero-point energy; best shapes found; machine-learned potential, ±2 kJ/mol)

C=C(F)C(C)CC(=O)Cl  0
COC1(Cl)CC=C(F)C1  53
CO[C@H]1CC=C(F)[C@H]1Cl  75

CC1=NC=C=C=C1O  0
C/C=N\C=C=C=C=O  22
CC1=[NH+]C=C=C=C1[O-]  28
CC1N=CC#CC1=O  38
CC1C([O-])=C2C3=C[N+]321  345